Computed reactions and their energies (gas phase, no zero-point energy; relative to separate molecules)

CB/C=N/OC.CC(P)OC=O

| product | reaction energy (kcal/mol) | kind |
|---|---|---|
| CBO[C@H](/C=N/OC)O[C@H](C)P | -28.1 ± 0.8 |  |
| C[BH2-][O+](C)/N=C/PC(C)OC=O | -0.3 ± 0.8 |  |


C[C@]1(O)CCS[C@H]1N=S

| product | reaction energy (kcal/mol) | kind |
|---|---|---|
| CC(O)(/C=N\S)CC=S | 5.6 ± 2.1 |  |
| CC1(O)C=NSSCC1 | -17.3 ± 2.1 | [1,3] shift of a group |
| CC1(O)CCS/C1=N/S | -18.4 ± 2.1 | [1,3] hydrogen shift |